Calculated reaction energies (gas phase, electronic energies; reactants and products apart; closed-shell steps only; from a machine-learned potential, ±0.5 kcal/mol)

reaction, reaction energy (kcal/mol)
O=C(Cl)CF >> Cl.O=C=CF  +40.2
O=C(Cl)CF >> O=C(F)CCl  -8.2
O=C(Cl)CF >> O/C(Cl)=C/F  +21.1
O=C(Cl)CF >> FCCl.[C-]#[O+]  +8.2
O=C(Cl)CF >> O=CC(F)Cl  +11.1
O=C(Cl)CF >> FC1(Cl)CO1  +26.9
CS(=O)(=O)CC(=O)Cl >> CS(=O)(=O)C=C=O.Cl  +23.4
CS(=O)(=O)CC(=O)Cl >> CS(=O)(O)=CC(=O)Cl  +27.4
CS(=O)(=O)CC(=O)Cl >> C=S(C)(=O)OC(=O)Cl  +42.8
CS(=O)(=O)CC(=O)Cl >> C=S(=O)(O)CC(=O)Cl  +45.6
CS(=O)(=O)CC(=O)Cl >> CS(=O)(=O)/C=C(\O)Cl  +9.3
NC(=O)CC(=O)Cl >> Cl.NC(=O)C=C=O  +22.0
NC(=O)CC(=O)Cl >> N=C(O)CC(=O)Cl  +11.8
NC(=O)CC(=O)Cl >> C=C(O)Cl.N=C=O  +32.5
NC(=O)CC(=O)Cl >> N/C(O)=C\C(=O)Cl  +5.4
NC(=O)CC(=O)Cl >> C=C(N)OC(=O)Cl  +23.8
NC(=O)CC(=O)Cl >> O=C1CC(O)(Cl)N1  +19.3
NC(=O)CC(=O)Cl >> CC(=O)Cl.N=C=O  +11.9
CC(=O)CCC(=O)Cl >> CC1(O)CC=C(Cl)O1  +17.3
CC(=O)CCC(=O)Cl >> CC(=O)CC=C=O.Cl  +29.9
CC(=O)CCC(=O)Cl >> CC(=O)C/C=C(\O)Cl  +17.3
CC(=O)CCC(=O)Cl >> CC1=CCC(O)(Cl)O1  +12.5
CC(=O)CCC(=O)Cl >> C=C1CCC(O)(Cl)O1  +13.8
CC(=O)CCC(=O)Cl >> Cl.O=C1CCC(=O)C1  +11.4
CC(=O)CCC(=O)Cl >> C=C(O)CCC(=O)Cl  +12.2
CC(=O)CCC(=O)Cl >> C/C(O)=C/CC(=O)Cl  +10.3
N#CCC(=O)Cl >> Cl.N#CC=C=O  +23.5
N#CCC(=O)Cl >> N#C/C=C(/O)Cl  +12.5
N#CCC(=O)Cl >> N=C=CC(=O)Cl  +16.6
N#CCC(=O)Cl >> C=C=NC(=O)Cl  +25.7
N#CCC(=O)Cl >> N#CCCl.[C-]#[O+]  +12.1
N#CCC(=O)Cl >> N#CC(Cl)C=O  +16.9
C=CC=C.O=C(Cl)CBr >> ClC1(CBr)CC=CCO1  -22.4
C=CC=C.O=C(Cl)CBr >> C=CC(Cl)CC(=O)CBr  -17.6
C=CC=C.O=C(Cl)CBr >> C=CC(C)O/C(Cl)=C\Br  +2.9
C=CC=C.O=C(Cl)CBr >> C=C=CCC(O)(Cl)CBr  -0.6
C=CC=C.O=C(Cl)CBr >> C=CCCO/C(Cl)=C\Br  +6.5